Loss of hydrogen sulfide: 10 computed examples (gas phase, no zero-point energy; products apart; closed-shell steps only; machine-learned potential)

(barrier, reaction energy; kcal/mol)
CCC(S)(NO)C(=C=S)OC → CC/C(=N/O)C(=C=S)OC.S: 39.9 ± 0.8, +5.2 ± 0.8
OC1=CC(S)OCC1 → O=C1C=COCC1.S: 48.8 ± 0.6, +5.5 ± 0.6
CCC(C)(C)N(C)S → C=NC(C)(C)CC.S: 61.8 ± 2.1, +5.1 ± 0.6
C=C(C[C@@](C)(O)S)[C@H](C)O → C=C(CC(C)=O)C(C)O.S: 46.9 ± 0.7, +7.5 ± 0.7
CC(F)C/C=C/S → C#CCC(C)F.S: 89.6 ± 0.5, +32.7 ± 0.5
CC#CC(=C=N)CS → C=C(C#N)C#CC.S: 40.4 ± 0.6, -4.3 ± 0.6
C[C@@H]1CNN[C@H](S)O1 → CC1CNN=CO1.S: 34.6 ± 0.6, +3.6 ± 0.6
CCO[C@@](C=O)(CC)[C@H](C)S → C=CC(C=O)(CC)OCC.S: 76.5 ± 0.8, +22.6 ± 0.8
C=CC(CS)=C(C)C → C=CC(=C)C(=C)C.S: 54.0 ± 0.6, +19.8 ± 0.6
O[C@@H]1CSSC[C@@]1(O)S → O=C1CSSCC1O.S: 49.7 ± 0.6, +13.2 ± 0.6